Lowest calculated barriers found (gas phase, no zero-point energy; products apart; closed-shell steps only)

reaction, barrier, reaction energy (kcal/mol)
C=CCC(=O)NO >> C=CC/C(O)=N\O  46.4 ± 0.5  +6.3 ± 0.5
C=CCC(=O)NO >> CC1CC(=O)NO1  52.0 ± 0.5  -10.6 ± 0.5
C=CCC(=O)NO >> CC1CC(=O)N1O  54.2 ± 0.5  +1.5 ± 0.5
C=CCC(=O)NO >> O=C1CCCN1O  60.9 ± 2.1  -16.3 ± 0.5
C=CCC(=O)NO >> C=CC.O=C=NO  83.0 ± 0.5  +29.3 ± 0.5